Calculated reactions, lowest barriers found (electronic energies, gas phase; products apart; ±0.03 eV)

reaction, reaction energy, barrier (eV)
C=C=C(OC(N)C=O)C(=C)O >> C=C1CC(O)=C1OC(N)C=O  -0.45  1.28
C=C=C(OC(N)C=O)C(=C)O >> C=C(O)C#CC.NC(=O)C=O  -0.57  2.11
C=C=C(OC(N)C=O)C(=C)O >> C=C1O[C@H]2CC(O)=C1O[C@H]2N  0.76  2.41
C=C=C(OC(N)C=O)C(=C)O >> C=CC1=C(O)CC(=O)C(N)O1  -1.62  2.98